Calculated reactions (gas phase, electronic energies; relative to separate molecules; closed-shell steps only; from a machine-learned potential)

{
 "reactant": "C#CC(=C)O.N[C@@H]1O[C@@H](F)O1",
 "reactions_kcal_mol": [
  {
   "product": "CC(O)=C=C[C@@]1(F)O[C@@H](N)O1",
   "barrier": 64.9,
   "error": 0.8,
   "type": "addition"
  }
 ]
}
{
 "reactant": "C[C@H]1CC[C@@H](N)[C@@H](P)O1",
 "reactions_kcal_mol": [
  {
   "product": "C[C@H](O)CC[C@@H](N)C=P",
   "barrier": 55.9,
   "error": 0.6
  },
  {
   "product": "CC[C@H](C)O[C@H](P)C=N",
   "barrier": 107.1,
   "error": 0.6
  }
 ]
}
{
 "reactant": "O=C1[C@@H]2N=N[C@H]12",
 "reactions_kcal_mol": [
  {
   "product": "O=C1C=NN=C1",
   "barrier": 11.7,
   "error": 2.0,
   "type": "ring opening"
  },
  {
   "product": "O=C1C2C=NN12",
   "barrier": 13.2,
   "error": 0.4,
   "type": "[1,3] shift of a group"
  }
 ]
}
{
 "reactant": "CC1=NC(OC(C)C)=CC1",
 "reactions_kcal_mol": [
  {
   "product": "CC1C=CC(OC(C)C)=N1",
   "barrier": 28.7,
   "error": 0.7,
   "type": "[1,5] hydrogen shift"
  },
  {
   "product": "CC1=CCC(OC(C)C)=N1",
   "barrier": 31.5,
   "error": 0.7,
   "type": "[1,5] hydrogen shift"
  },
  {
   "product": "C=CC.CC1=NC(=O)CC1",
   "barrier": 44.1,
   "error": 0.7,
   "type": "loss of propene"
  }
 ]
}
{
 "reactant": "CCP1C=C(O)C=CN1O",
 "reactions_kcal_mol": [
  {
   "product": "CCP1N=CC=C(O)C1O",
   "barrier": 34.2,
   "error": 2.1,
   "type": "[1,5] shift of a group"
  },
  {
   "product": "C=C.OC1=C[CH-][N+](O)=PC1",
   "barrier": 56.1,
   "error": 0.8,
   "type": "loss of ethylene"
  },
  {
   "product": "CCP(O)n1ccc(O)c1",
   "barrier": 56.4,
   "error": 0.7
  },
  {
   "product": "CCC1C=C(O)C=PN1O",
   "barrier": 56.6,
   "error": 0.7,
   "type": "[1,5] shift of a group"
  }
 ]
}
{
 "reactant": "C=C1CC(=O)S1.CC=C=NCF",
 "reactions_kcal_mol": [
  {
   "product": "C=C1CC(=O)C(C)/C(=N/CF)S1",
   "barrier": 29.8,
   "error": 0.8
  },
  {
   "product": "CC/C(CC1=CC(=O)S1)=N\\CF",
   "barrier": 42.3,
   "error": 0.8,
   "type": "addition"
  },
  {
   "product": "CC#CN(CF)CC1CC(=O)S1",
   "barrier": 46.1,
   "error": 0.9,
   "type": "addition"
  }
 ]
}
{
 "reactant": "C=CCCCC(=C)C",
 "reactions_kcal_mol": [
  {
   "product": "C=C1CCCCCC1",
   "barrier": 48.4,
   "error": 0.3
  },
  {
   "product": "C[C@H]1CC[C@H]2C[C@H]2C1",
   "barrier": 75.7,
   "error": 2.0
  },
  {
   "product": "C[C@H]1C[C@H]2CC[C@@H]1C2",
   "barrier": 110.4,
   "error": 2.0
  }
 ]
}
{
 "reactant": "C=N/C(C(=O)NC)=C(/Cl)OC",
 "reactions_kcal_mol": [
  {
   "product": "CC/N=C(\\C(=O)Cl)C(=O)NC",
   "barrier": 48.4,
   "error": 0.8,
   "type": "[1,5] shift of a group"
  }
 ]
}
{
 "reactant": "CCC1=C(Br)C(N)O1",
 "reactions_kcal_mol": [
  {
   "product": "CCC(=O)/C(Br)=C/N",
   "barrier": 7.9,
   "error": 0.6,
   "type": "ring opening"
  }
 ]
}
{
 "reactant": "C=NC(=C)CC(C)NC",
 "reactions_kcal_mol": [
  {
   "product": "CNC(C)CC1=NCC1",
   "barrier": 39.8,
   "error": 0.6,
   "type": "ring closure (ring of 4)"
  },
  {
   "product": "C=C1CC(C)N(C)CN1",
   "barrier": 43.6,
   "error": 0.6
  },
  {
   "product": "C=C(C/C(C)=[NH+]\\C)[N-]C",
   "barrier": 53.6,
   "error": 2.1,
   "type": "[1,5] hydrogen shift"
  },
  {
   "product": "C=N[C@]1(C)CN[C@@H](C)C1",
   "barrier": 56.5,
   "error": 2.1
  }
 ]
}
{
 "reactant": "C[Si@H]1C[C@@H]1O.NC(=O)n1cnc(=O)s1",
 "reactions_kcal_mol": [
  {
   "product": "C[Si@@]1(n2cnc(=O)s2)C[C@@H]1O.NC=O",
   "barrier": 52.9,
   "error": 1.1
  }
 ]
}
{
 "reactant": "CC(O)N(N)C#CON",
 "reactions_kcal_mol": [
  {
   "product": "CC=O.NN=C=CON",
   "barrier": 32.9,
   "error": 0.6,
   "type": "loss of acetaldehyde"
  },
  {
   "product": "C=CO.NN=C=CON",
   "barrier": 42.1,
   "error": 0.6
  },
  {
   "product": "CC=O.NNC#CON",
   "barrier": 50.7,
   "error": 0.6,
   "type": "loss of acetaldehyde"
  },
  {
   "product": "C.NOC#CN(N)C=O",
   "barrier": 86.3,
   "error": 0.6,
   "type": "loss of methane"
  }
 ]
}